Calculated reaction energies (gas phase, no zero-point energy; reactants and products apart; closed-shell steps only)

# C=C(N)CCNP
- CC1(N)CCN1P: ΔE = 5.5 ± 0.5 kcal/mol
- CC(=N)CCNP: ΔE = -2.6 ± 0.5 kcal/mol  ([1,3] hydrogen shift)
- C=C(N)CP.C=N: ΔE = 26.0 ± 0.5 kcal/mol
- NC1CCN(P)C1: ΔE = -3.4 ± 0.5 kcal/mol


# C1NCC2(CCO2)N1
- C=C1CNCN1.C=O: ΔE = 15.0 ± 0.6 kcal/mol  (retro-[2+2] cycloaddition)
- C=NCC1(N)CCO1: ΔE = 6.2 ± 0.6 kcal/mol


# CS/C(=N/CF)C(C)[SiH3]
- C=N/C(=C\C)SC.F[SiH3]: ΔE = -14.6 ± 0.6 kcal/mol
- C=N/C(SC)=C(/C)[SiH3].F: ΔE = 15.4 ± 0.7 kcal/mol  (loss of hydrogen fluoride)


# C=C1C/C(=C/CC)C(O)CO1
- C=C1C/C(=C/CC)C=CO1.O: ΔE = 3.8 ± 0.5 kcal/mol  (loss of water)
- C=C=C/C(=C/CC)C(O)CO: ΔE = 24.1 ± 0.5 kcal/mol
- C=C(C/C(C=O)=C/CC)OC: ΔE = 6.2 ± 0.4 kcal/mol


# CC[C@H]1CC(=N)[C@]1(C)CC
- CC[C@@H](C)[C@](C)(C#N)CC: ΔE = -19.1 ± 0.7 kcal/mol


# CO[C@H](C)[C@H](F)C=C=N
- COC(C)/C=C/C#N.F: ΔE = -13.8 ± 0.6 kcal/mol  (loss of hydrogen fluoride)
- COC(C)/C=C\C#N.F: ΔE = -14.2 ± 0.6 kcal/mol  (loss of hydrogen fluoride)
- CO[C@H](C)[C@H](F)CC#N: ΔE = -27.0 ± 0.6 kcal/mol
- COC(C)C=C=C=N.F: ΔE = 25.3 ± 0.6 kcal/mol  (loss of hydrogen fluoride)


# C=C(ON(C)C)C(F)Cl
- C=NC.CC(=O)C(F)Cl: ΔE = -27.4 ± 0.6 kcal/mol
- CN(C)O/C(=C/F)CCl: ΔE = 3.7 ± 0.6 kcal/mol  ([1,3] shift of a group)
- CN(C)O[C@]1(F)C[C@@H]1Cl: ΔE = 8.4 ± 0.6 kcal/mol


# C=C(NO)OC.N=C[C@H]1[C@H]2CN12
- CO/C(C[C@H](N)[C@H]1[C@H]2CN12)=N/O: ΔE = -37.2 ± 0.8 kcal/mol  (addition)
- CO[C@](C)(/N=C/[C@H]1[C@H]2CN12)NO: ΔE = -20.3 ± 0.8 kcal/mol  (addition)
- C=C(OC)N(O)[C@H]1[C@H]2CN21.C=N: ΔE = 6.3 ± 0.8 kcal/mol


# CC(Br)[SiH2]ON
- C[C@H](Br)[Si@H](N)O: ΔE = -75.7 ± 0.4 kcal/mol
- CC(ON)[SiH2]Br: ΔE = 5.3 ± 0.4 kcal/mol
- CC(Br)O[SiH2]N: ΔE = -58.7 ± 0.4 kcal/mol
- CC[SiH](Br)ON: ΔE = -37.4 ± 0.4 kcal/mol
- Br.C=C[SiH2]ON: ΔE = 22.6 ± 0.4 kcal/mol  (loss of hydrogen bromide)
- NO[SiH2]CCBr: ΔE = 0.7 ± 0.4 kcal/mol
- CC([SiH3])Br.N=O: ΔE = 62.2 ± 0.4 kcal/mol


# S=C1CN2OCC2S1
- C=O.S=C1CN=CS1: ΔE = -29.5 ± 0.6 kcal/mol  (retro-[2+2] cycloaddition)
- SC1=CN2OCC2S1: ΔE = 11.0 ± 0.6 kcal/mol  ([1,3] hydrogen shift)
- OCC1=NCC(=S)S1: ΔE = -53.5 ± 0.6 kcal/mol
- OCC1N=CC(=S)S1: ΔE = -52.6 ± 0.6 kcal/mol


# N#C/N=C(\Cl)Br.O=CC=C=CCl
- O=C[C@H]1/C(=C\Cl)N=C=N[C@@]1(Cl)Br: ΔE = -7.0 ± 0.8 kcal/mol  ([4+2] cycloaddition)
- N=C(/N=C(\Cl)Br)C(C#CCl)C=O: ΔE = -7.6 ± 0.8 kcal/mol  (addition)
- N=C(/N=C(\Cl)Br)OC=C=C=CCl: ΔE = 2.0 ± 0.8 kcal/mol  (addition)
- N=C=NC(Cl)(Br)C(Cl)=C=CC=O: ΔE = -13.6 ± 0.8 kcal/mol  (addition)


# NC(F)=C=C=NC1ON[SiH2]1
- N=C(F)C#C/N=C\O[SiH2]N: ΔE = -98.9 ± 0.7 kcal/mol
- N=C(F)C#CNC1ON[SiH2]1: ΔE = -2.6 ± 0.7 kcal/mol  ([1,5] hydrogen shift)